Loss of hydrogen chloride: 6 computed examples (gas phase, electronic energies; products apart; closed-shell steps only; from a machine-learned potential, ±0.8 kcal/mol)

(reaction energy; kcal/mol)
O=C1CNC(Cl)(Cl)S1>>Cl.O=C1CN=C(Cl)S1  0.9
CC(C)[C@H]1CC[C@@H](Cl)/C1=N\N>>CC(C)C1CCC=C1N=N.Cl  26.9
C[C@]1(C[C@H](CCl)[C@H](O)Cl)CS1>>C[C@]1(C[C@@H](C=O)CCl)CS1.Cl  12.4
CN1N[SiH]1CC(C)(C)Cl>>CC(C)=C[SiH]1NN1C.Cl  17.9
CC[C@H](C)C(C)(C)[C@@H](Cl)CC>>C/C=C/C(C)(C)C(C)CC.Cl  17.0
C=C1C(=O)[C@H](Cl)C[C@H](Br)[C@@H]1C>>C=C1C(=O)C=C[C@H](Br)[C@@H]1C.Cl  10.6